Computed reactions, easiest found (electronic energies, gas phase; machine-learned potential)

Start: CC1(PO)OCC1=O
- C/C(OCC=O)=P/O: Ea = 49.4 ± 0.6 kcal/mol, ΔE 2.6 ± 0.6 kcal/mol
- C/C(OCC=O)=P\O: Ea = 52.5 ± 0.6 kcal/mol, ΔE 1.9 ± 0.6 kcal/mol
- C/C(=P\O)C(=O)CO: Ea = 53.0 ± 0.6 kcal/mol, ΔE -17.9 ± 0.6 kcal/mol
- C[C@]12OC[C@@]1(O)OP2: Ea = 55.9 ± 0.6 kcal/mol, ΔE 14.3 ± 0.6 kcal/mol
- C[C@]12OC[C@@]1(O)P2O: Ea = 62.0 ± 2.1 kcal/mol, ΔE 14.1 ± 0.6 kcal/mol
- C=C(PO)C(=O)CO: Ea = 63.4 ± 0.6 kcal/mol, ΔE -10.7 ± 0.6 kcal/mol
- CC1(PO)OC=C1O: Ea = 82.2 ± 0.6 kcal/mol, ΔE 20.0 ± 0.6 kcal/mol